Calculated reactions and barriers (gas phase, electronic energies; relative to separate molecules)

C[CH:2]=[CH2:1].c1c[cH:4]o[cH:3]1>>C[C@H:2]1[CH2:1][C@@H:3]2C=C[C@H:4]1O2
formed C1–C3, C2–C4
ΔE -12.8 ± 0.3 kcal/mol, activation energy 25.3 ± 0.3 kcal/mol

C(=[CH2:1])[CH3:2].c1c[cH:3][cH:4]o1>>C1=C[CH2:3][CH:4]([CH2:1]C=[CH2:2])O1
broken C2–H5; formed C1–C4, H5–C3
ΔE -6.6 ± 0.3 kcal/mol, activation energy 43.8 ± 0.3 kcal/mol

C(=[CH2:1])[CH3:2].c1c[cH:3][cH:4]o1>>C1=C[CH:3]([CH2:1]C=[CH2:2])[CH2:4]O1
broken C2–H5; formed C1–C3, H5–C4
ΔE -4.0 ± 0.3 kcal/mol, activation energy 46.3 ± 0.3 kcal/mol

CC=[CH2:1].c1c[cH:3]o[cH:2]1>>C/C=[CH:1]\[CH:3]1C=C[CH2:2]O1
broken C1–H4; formed C1–C3, H4–C2
ΔE -2.7 ± 0.3 kcal/mol, activation energy 54.6 ± 0.3 kcal/mol

C[CH:2]=[CH2:1].c1co[cH:3]c1>>C[CH:2]([CH3:1])[c:3]1ccco1
broken C3–H4; formed C1–H4, C2–C3
ΔE -28.7 ± 0.3 kcal/mol, activation energy 87.8 ± 0.3 kcal/mol

---

C/[CH:2]=[CH:1]\OC(F)(F)F.c1c[cH:4]o[cH:3]1>>C[C@@H:2]1[C@H:1](OC(F)(F)F)[C@@H:3]2C=C[C@H:4]1O2
formed C1–C3, C2–C4
ΔE -12.7 ± 0.9 kcal/mol, activation energy 24.7 ± 0.9 kcal/mol

FC(F)(F)O/[CH:1]=C\[CH3:2].c1c[cH:3][cH:4]o1>>FC(F)(F)O[C@H:1](C=[CH2:2])[C@H:4]1OC=C[CH2:3]1
broken C2–H5; formed C1–C4, H5–C3
ΔE -5.6 ± 0.9 kcal/mol, activation energy 47.6 ± 0.9 kcal/mol